Easiest reactions found, calculated (gas phase, electronic energies; reactants and products apart; closed-shell steps only; machine-learned potential, ±0.8 kcal/mol)

reaction, barrier, reaction energy (kcal/mol)
COCC1=C(O)C(C)CC1=N>>C=C1C(=N)C[C@H](C)[C@@H]1O.C=O,60.9,25.9
COCC1=C(O)C(C)CC1=N>>COC[C@H]1C(=N)C[C@H](C)C1=O,75.7,2.4
COCC1=C(O)C(C)CC1=N>>COCC1=C(N)CC(C)C1=O,89.7,-10.3
COCC1=C(O)C(C)CC1=N>>CCCC(=N)C(=C=O)COC,90.8,20.8
COCC1=C(O)C(C)CC1=N>>COC/C(C#N)=C(\O)C(C)C,103.8,4.9
FCc1ccc(Cl)cc1.c1c[nH]cn1>>FCC1=C[C@H]2C(Cl)=C[C@@H]1[C@@H]1NC=N[C@@H]12,41.5,15.6
FCc1ccc(Cl)cc1.c1c[nH]cn1>>FCC1=CC(c2c[nH]cn2)C(Cl)=CC1,63.2,5.1
FCc1ccc(Cl)cc1.c1c[nH]cn1>>F[C@H](c1ccc(Cl)cc1)[C@@H]1C=NCN1,69.0,2.0